Computed reactant, transition state and product (electronic energies, gas phase; machine-learned potential, ±3 kJ/mol)

N#CCC(N)Cc1ccc(Cl)cc1 → C=C=N.N/C=C/c1ccc(Cl)cc1

24
reactant, positions in Å
C -1.562 0.024 0.998
C -0.091 0.233 1.361
N -2.376 0.485 2.111
C -1.918 0.671 -0.356
C -1.687 2.114 -0.325
N -1.480 3.250 -0.239
C 0.858 -0.258 0.304
C 1.082 -1.625 0.139
C 1.920 -2.103 -0.860
C 2.544 -1.196 -1.706
Cl 3.589 -1.781 -2.958
C 2.346 0.169 -1.562
C 1.502 0.629 -0.557
H -1.740 -1.047 0.879
H 0.075 1.299 1.541
H 0.085 -0.283 2.305
H -2.247 1.479 2.255
H -3.361 0.334 1.933
H -2.968 0.492 -0.585
H -1.319 0.239 -1.159
H 0.600 -2.331 0.806
H 2.094 -3.162 -0.982
H 2.846 0.859 -2.226
H 1.343 1.694 -0.444

24
transition state, 278 kJ/mol above the reactant
C -1.333 -0.289 1.279
C -0.131 0.423 1.153
N -2.164 -0.115 2.332
C -2.800 0.793 -0.779
C -1.985 1.833 -0.523
N -1.114 2.553 -0.128
C 0.915 -0.110 0.229
C 1.150 -1.479 0.099
C 2.117 -1.966 -0.774
C 2.867 -1.066 -1.517
Cl 4.077 -1.660 -2.606
C 2.663 0.302 -1.401
C 1.686 0.771 -0.533
H -1.587 -1.090 0.603
H -0.516 1.567 0.607
H 0.241 0.844 2.087
H -2.039 0.703 2.904
H -3.109 -0.442 2.253
H -3.753 0.738 -0.275
H -2.683 0.257 -1.710
H 0.582 -2.180 0.696
H 2.295 -3.026 -0.871
H 3.253 0.986 -1.992
H 1.504 1.835 -0.461

24
product, 174 kJ/mol relative to the reactant
C -0.968 -0.163 1.468
C 0.220 0.450 1.327
N -1.949 0.176 2.383
C -4.034 0.051 -0.838
C -2.984 0.837 -0.930
N -2.058 1.618 -1.083
C 1.276 0.003 0.417
C 1.337 -1.301 -0.094
C 2.332 -1.680 -0.983
C 3.299 -0.757 -1.361
Cl 4.552 -1.233 -2.457
C 3.279 0.536 -0.859
C 2.272 0.903 0.024
H -1.217 -1.025 0.863
H -1.248 1.440 -0.489
H 0.425 1.340 1.912
H -1.839 1.074 2.824
H -2.890 0.013 2.066
H -4.836 0.300 -0.162
H -4.106 -0.827 -1.459
H 0.611 -2.038 0.220
H 2.372 -2.688 -1.368
H 4.037 1.242 -1.160
H 2.253 1.915 0.410

Bond lengths, start to saddle to product (Å; atoms in order): C1–C4 1.54, 2.75, 3.84; C2–H15 1.09, 1.32, 2.54; N6–H15 3.06, 1.37, 1.02


CC(=O)CC(N)CC(F)F → C=C(C)O.N=CCC(F)F

21
reactant, positions in Å
C 0.194 0.203 -0.337
C -0.486 0.490 -1.670
N 1.341 1.093 -0.200
C -0.833 0.306 0.808
C -0.182 -0.036 2.125
C -0.210 -1.481 2.547
O 0.380 0.815 2.783
C 0.405 0.164 -2.836
F -0.216 0.505 -3.998
F 0.617 -1.183 -2.885
H 0.582 -0.817 -0.368
H -0.748 1.548 -1.727
H -1.401 -0.092 -1.779
H 1.877 0.857 0.625
H 1.017 2.042 -0.050
H -1.666 -0.371 0.607
H -1.208 1.329 0.859
H 0.399 -1.626 3.433
H 0.147 -2.118 1.737
H -1.239 -1.779 2.755
H 1.374 0.654 -2.802

21
transition state, 192 kJ/mol above the reactant
C 0.469 0.156 -0.520
C -0.395 0.533 -1.687
N 1.396 0.962 -0.044
C -1.145 0.295 1.128
C -0.180 -0.130 2.015
C -0.184 -1.528 2.560
O 0.857 0.597 2.289
C 0.346 0.316 -2.987
F -0.451 0.674 -4.025
F 0.631 -1.005 -3.137
H 0.613 -0.901 -0.343
H -0.676 1.585 -1.628
H -1.300 -0.070 -1.719
H 1.365 0.845 1.186
H 1.228 1.928 -0.310
H -1.990 -0.341 0.904
H -1.226 1.344 0.885
H -0.114 -1.487 3.645
H 0.699 -2.061 2.202
H -1.079 -2.077 2.280
H 1.280 0.870 -3.064

21
product, 100 kJ/mol relative to the reactant
C 0.226 0.770 -1.119
C -0.005 1.146 -2.553
N 0.388 1.575 -0.148
C -1.577 -0.254 2.116
C -0.380 -0.788 2.380
C -0.167 -2.040 3.162
O 0.800 -0.258 1.970
C 1.078 0.605 -3.454
F 0.806 0.941 -4.740
F 1.099 -0.751 -3.385
H 0.257 -0.293 -0.889
H -0.047 2.228 -2.666
H -0.948 0.719 -2.900
H 0.638 0.526 1.414
H 0.342 2.547 -0.450
H -2.471 -0.737 2.478
H -1.673 0.665 1.557
H 0.472 -1.835 4.021
H 0.343 -2.782 2.546
H -1.111 -2.449 3.507
H 2.077 0.967 -3.215

Bond lengths, start to saddle to product (Å; atoms in order): C1–C4 1.54, 2.31, 3.84; N3–H14 1.01, 1.24, 1.90; O7–H14 2.63, 1.24, 0.97